[1,2] shift of a group, calculated (gas phase, electronic energies; closed-shell steps only; from a machine-learned potential)

(barrier, reaction energy; eV)
NNC(=S)Cl → NN[C]SCl: 1.96 ± 0.02, +1.13 ± 0.02
NC#CC(N)F → N[C]/C(F)=C\N: 2.02 ± 0.02, +0.31 ± 0.02
S=C=C1NCS1 → [S-]C1=C=[NH+]CS1: 1.40 ± 0.09, -0.30 ± 0.02
CC(C)CC(=O)C(O)[N+](=O)[O-] → CC(C)CC(=O)C(O)ON=O: 2.36 ± 0.03, -0.10 ± 0.03
C=C=C(CC)N(O)C(C)ON → C=C=C(CC)N(O)C(C)[NH2+][O-]: 2.67 ± 0.09, +0.47 ± 0.03
O=C(CC(F)F)C(O)[N+](=O)[O-] → O=NOC(O)C(=O)CC(F)F: 2.46 ± 0.03, -0.14 ± 0.03